Computed reactions and their energies (gas phase, electronic energies; relative to the pair in contact; ±0.4 kcal/mol)

product, reaction energy (kcal/mol)

From C#CC1=CC1.C[O-]
[CH-]=C(OC)C1=CC1	-19.6  (addition)